Addition: 6 computed examples (gas phase, no zero-point energy; relative to the pair in contact)

reaction energy, barrier in kJ/mol
C#CCC1=CCC1.C[O-] → C#CC[C-]1CCC1OC: 11 ± 2, 31 ± 2
C1=C(c2ccco2)CC1.[OH-] → OC1C=CO[C-]1C1=CCC1: 49 ± 2, 77 ± 2
C=[NH2+].OB(O)C1=CCC1 → C=[NH+]C1(B(O)O)CCC1: -111 ± 3, 125 ± 3
C1=C(c2ccccc2)CC1.C=[NH2+] → C=[NH+]C1(C2=CCC2)C=CC=CC1: 69 ± 4, 125 ± 4
C1=C(c2ccccc2)CC1.C=[NH2+] → C=[NH+]C1C=CC=C(C2=CCC2)C1: 48 ± 4, 128 ± 4
CC#[O+].CC(=O)OC1=CCC1 → C=C=[O+][C@H]1CC[C@@H]1OC(C)=O: 66 ± 2, 156 ± 2